Computed reactant, transition state and product (gas phase, electronic energies; ±3 kJ/mol)

CCCN(C=N)C(F)C#CN → CCCN1C=N[C@@H]([C]N)[C@@H]1F

23
reactant, positions in Å
C 2.436 -1.904 -1.740
C 1.663 -1.044 -0.750
C 0.166 -1.118 -1.010
N -0.621 -0.311 -0.085
C -1.602 -0.934 0.677
N -2.612 -0.441 1.268
C -0.663 1.082 -0.340
F -1.702 1.383 -1.242
C -0.806 1.900 0.857
C -0.872 2.597 1.839
N -0.913 3.325 2.975
H 2.139 -2.950 -1.660
H 3.508 -1.847 -1.561
H 2.250 -1.584 -2.765
H 1.856 -1.369 0.274
H 1.999 -0.008 -0.818
H -0.055 -0.815 -2.038
H -0.168 -2.151 -0.913
H -1.421 -2.003 0.767
H -2.705 0.556 1.097
H 0.253 1.357 -0.861
H -0.900 4.322 2.831
H -1.639 3.045 3.615

23
transition state, 192 kJ/mol above the reactant
C 2.375 -1.960 -1.792
C 1.675 -1.063 -0.781
C 0.164 -1.135 -0.932
N -0.536 -0.242 -0.018
C -1.531 -0.712 0.820
N -2.361 -0.027 1.496
C -0.614 1.139 -0.354
F -1.332 1.269 -1.561
C -1.323 1.851 0.727
C -0.882 2.768 1.575
N -1.177 2.958 2.844
H 2.063 -2.998 -1.674
H 3.456 -1.920 -1.671
H 2.139 -1.656 -2.811
H 1.942 -1.349 0.237
H 2.006 -0.031 -0.914
H -0.128 -0.906 -1.960
H -0.176 -2.151 -0.723
H -1.547 -1.801 0.911
H -2.377 1.443 0.880
H 0.370 1.550 -0.561
H -0.977 3.829 3.298
H -1.638 2.236 3.382

23
product, -36 kJ/mol relative to the reactant
C 2.374 -1.825 -1.911
C 1.701 -0.822 -0.986
C 0.210 -1.089 -0.881
N -0.454 -0.176 0.032
C -1.508 -0.535 0.846
N -2.214 0.411 1.337
C -0.629 1.206 -0.275
F -1.228 1.333 -1.535
C -1.597 1.650 0.825
C -0.900 2.507 1.863
N -1.211 2.104 3.064
H 2.252 -2.842 -1.540
H 3.441 -1.627 -1.996
H 1.945 -1.781 -2.912
H 2.139 -0.865 0.012
H 1.862 0.191 -1.360
H -0.250 -1.030 -1.870
H 0.043 -2.099 -0.504
H -1.666 -1.583 1.064
H -2.354 2.296 0.375
H 0.297 1.771 -0.322
H -0.843 2.592 3.862
H -1.819 1.304 3.230

Bond lengths, start to saddle to product (Å; atoms in order): N6-H20 1.02, 1.59, 2.12; N6-C9 2.99, 2.28, 1.48; C9-H20 2.34, 1.14, 1.09